Lowest calculated barriers found (gas phase, no zero-point energy; from a machine-learned potential, ±0.7 kcal/mol)

CP(C)C1C=C(S(C)=O)C1

| product | barrier (kcal/mol) | reaction energy (kcal/mol) | kind |
|---|---|---|---|
| C=C(/C=C\P(C)C)S(C)=O | 34.9 | -9.3 | ring opening |
| [CH2-][S+](O)C1=CC(P(C)C)C1 | 51.2 | +27.3 | [1,3] hydrogen shift |
| CP(C)[C-]1C=C([S+](C)O)C1 | 55.9 | +23.6 | [1,5] hydrogen shift |
| C=S(=O)=C1CC(P(C)C)C1 | 70.3 | +43.3 | [1,4] hydrogen shift |
| CP(C)O[S+](C)C1=C[CH-]C1 | 71.8 | +15.4 | [1,5] shift of a group |